Addition: 10 computed examples (gas phase, no zero-point energy; relative to separate molecules; closed-shell steps only; from a machine-learned potential, ±0.03 eV)

reaction energy in eV
C=C/C=C/C1CCC1.CS | C=CC(CC1CCC1)SC | -0.81
C#N.C/C=C/C1CCC1 | C=CC(C=N)C1CCC1 | -0.29
C=CC.CNC | CCCN(C)C | -0.87
C#N.C=C/C=C\C(N)=O | C=C/C=C\C(=N)OC=N | 0.34
C=C/C=C/N(C)C.CNC | CN(C)/C=C/CCN(C)C | -0.65
BO.C=C/C=C/CC#N | C/C=C/C(BO)CC#N | -1.35
BO.C=C(C)C(=O)O | BOC(C)(C)C(=O)O | -0.56
C=C/C=C/C(C)C.CCO | C=CC(CC(C)C)OCC | -0.52
BO.C=C/C=C/B(O)O | BOC/C=C\CB(O)O | -0.57
C=C/C=C/C(C)C.C=COC | C=C[C@H](C=C(C)C)[C@H](C)OC | -0.82